Calculated reactions (gas phase, electronic energies; from a machine-learned potential, ±0.03 eV)

CC(=N)C(Cl)/C(N)=N/C#CCl
→ CC(=N)C(Cl)C(=N)N=C=CCl: activation energy 1.65 eV  ([1,5] hydrogen shift)